Calculated reaction path (gas phase, no zero-point energy; ±0.6 kcal/mol)

NC1C=C(O)C1 → C=C(O)/C=C/N (ring opening)

Start (Å)
C -0.655 -0.787 -0.735
C 0.605 -1.006 -0.342
C 0.640 0.050 0.728
C -0.854 0.309 0.286
O 1.533 -1.910 -0.721
N -1.225 1.597 -0.261
H -1.310 -1.224 -1.473
H 0.779 -0.312 1.748
H 1.296 0.899 0.538
H -1.557 0.062 1.083
H 2.345 -1.734 -0.243
H -1.198 2.318 0.446
H -0.587 1.860 -1.001

Saddle point (Å), 23.0 kcal/mol above the start
C -0.491 -0.589 -0.782
C 0.668 -1.000 -0.192
C 1.030 -0.032 0.791
C -0.972 0.398 0.142
O 1.286 -2.195 -0.401
N -1.505 1.582 -0.304
H -0.933 -0.850 -1.732
H 1.493 -0.342 1.727
H 1.307 0.954 0.449
H -1.329 0.091 1.112
H 2.170 -2.136 -0.035
H -1.846 2.235 0.378
H -1.067 2.008 -1.103

Product (Å), -11.8 kcal/mol from the start
C -0.192 -0.140 -0.640
C 0.883 -0.794 0.098
C 1.531 -0.290 1.157
C -1.091 0.661 -0.051
O 1.175 -2.021 -0.436
N -2.155 1.282 -0.685
H -0.259 -0.361 -1.698
H 2.270 -0.869 1.692
H 1.328 0.714 1.492
H -1.057 0.812 1.020
H 1.943 -2.374 0.021
H -2.496 2.112 -0.236
H -2.063 1.394 -1.680

Changing bonds at start, saddle and product (Å; atoms numbered as listed): C3–C4 1.58, 2.15, 3.04


CO/C(=N/CS)C(=S)C=O → C=N/C(OC)=C(/C=O)SS ([1,5] shift of a group)

Start (Å)
C 2.398 -1.041 1.033
O 1.425 -1.264 0.010
C 0.467 -0.330 -0.082
N 0.432 0.662 0.701
C -0.607 1.666 0.687
S -0.979 2.491 -0.900
C -0.450 -0.664 -1.216
S 0.067 -0.873 -2.733
C -1.902 -0.868 -0.909
O -2.353 -0.834 0.211
H 3.057 -1.902 0.990
H 2.945 -0.123 0.835
H 1.919 -0.965 2.006
H -0.279 2.473 1.335
H -1.533 1.261 1.089
H -2.061 1.779 -1.227
H -2.518 -1.073 -1.798

Saddle point (Å), 18.9 kcal/mol above the start
C 1.912 -1.018 1.700
O 1.100 -1.326 0.558
C 0.479 -0.326 -0.022
N 0.747 0.916 0.346
C -0.228 1.839 0.271
S -0.862 2.353 -1.792
C -0.424 -0.622 -1.091
S -0.286 0.370 -2.459
C -1.501 -1.582 -0.993
O -1.702 -2.337 -0.059
H 2.345 -1.966 1.998
H 2.683 -0.302 1.430
H 1.296 -0.610 2.497
H 0.058 2.842 0.557
H -1.234 1.537 0.553
H -2.181 2.194 -1.588
H -2.170 -1.569 -1.874

Product (Å), -0.8 kcal/mol from the start
C 1.331 -1.045 2.095
O 0.484 -1.217 0.953
C 0.409 -0.235 0.070
N 1.264 0.838 0.288
C 0.784 2.011 0.380
S -2.045 2.042 -1.835
C -0.389 -0.384 -1.040
S -0.439 0.831 -2.301
C -1.167 -1.607 -1.306
O -1.295 -2.563 -0.573
H 1.245 -1.977 2.641
H 2.359 -0.871 1.789
H 0.984 -0.219 2.711
H 1.473 2.840 0.498
H -0.283 2.222 0.356
H -3.018 1.314 -2.403
H -1.667 -1.580 -2.293

Changing bonds at start, saddle and product (Å; atoms numbered as listed): C5–S6 1.83, 2.22, 3.59; S6–S8 3.97, 2.17, 2.06